Isomers by computed energy, kcal/mol (gas phase, no zero-point energy; best shapes found; ±0.6 kcal/mol)

C[C@H](N)[C@@H](S)C(=O)F  0
N=CCC(O)(F)CS  10
N[C@H]1C[C@@](O)(F)[C@@H]1S  18